Isomers, calculated energies in kJ/mol (gas phase, no zero-point energy; best shapes found; machine-learned potential, ±1.5 kJ/mol)

O=C[C@]12CCC[C@H]1CC2 < O=C[C@@]12CCC[C@@H](C1)C2 < OC1CC=CC12CCC2 < C=CCC(=C=O)CCC < C=CCC1(C=O)CCC1
0, 12, 50, 73, 84

---

C=C1CCS[C@]1(N)[C@H](C)S < C[C@H]1S[C@@]1(N)[C@H](C)CC=S < C/C(CC=S)=C(\N)C(C)S
0, 54, 65